Computed reactions, easiest found (electronic energies, gas phase; reactants and products apart; closed-shell steps only; machine-learned potential)

N=C/C(Cl)=C/O.S=C=C1CCC1

| product | barrier (kcal/mol) | reaction energy (kcal/mol) | kind |
|---|---|---|---|
| NC(C(=S)C1=CCC1)/C(Cl)=C/O | 42 ± 1 | -23 ± 1 | addition |
| N=CC(Cl)(C=O)C1(C=S)CCC1 | 42 ± 1 | -25 ± 1 | addition |
| N=CC(Cl)(CO)C(=S)C1=CCC1 | 49 ± 1 | -20 ± 1 | addition |
| N/C=C(/Cl)C(O)C1CC(=C=S)C1 | 63 ± 2 | -18 ± 1 | addition |


CC[C@]12CN([SiH3])[C@H](O1)C2=O

| product | barrier (kcal/mol) | reaction energy (kcal/mol) | kind |
|---|---|---|---|
| CC[C@@]12CN([SiH3])[C@@H]1C(=O)O2 | 27 ± 1 | -11 ± 1 |  |
| CCC(=O)CN([SiH3])C=C=O | 30 ± 2 | -7 ± 1 |  |
| CCC1(O[SiH3])CN=CC1=O | 33 ± 1 | -36 ± 1 |  |
| CCC(=C=O)CN([SiH3])C=O | 36 ± 2 | -26 ± 1 |  |
| CCC1(O)C=[N+]([SiH3])C=C1[O-] | 46 ± 1 | -4 ± 1 |  |


O[C]C[SiH3]

| product | barrier (kcal/mol) | reaction energy (kcal/mol) | kind |
|---|---|---|---|
| C#C[SiH3].O | 70 ± 1 | -18 ± 1 | loss of water |


C=P.COC1C=CCC1

| product | barrier (kcal/mol) | reaction energy (kcal/mol) | kind |
|---|---|---|---|
| CO[C@H]1CC=C[C@@H]1CP | 21 ± 1 | -26 ± 1 | addition |
| COC1=CC(CP)CC1 | 23 ± 1 | -31 ± 1 | addition |
| C=P[C@H]1CC[C@H](OC)C1 | 28 ± 1 | -26 ± 1 | addition |
| COC1CCC=C1PC | 64 ± 1 | -32 ± 1 | addition |


Cl.O=C(O)C1C=CCC1

| product | barrier (kcal/mol) | reaction energy (kcal/mol) | kind |
|---|---|---|---|
| OC(O)(Cl)C1C=CCC1 | 24 ± 1 | 3 ± 1 | addition |
| O.O=C(Cl)C1C=CCC1 | 31 ± 1 | 8 ± 1 |  |
| O=C(O)[C@H]1CCC[C@H]1Cl | 37 ± 1 | -17 ± 1 | addition |


B.C1=CC(C2CC2)CC1

| product | barrier (kcal/mol) | reaction energy (kcal/mol) | kind |
|---|---|---|---|
| B[C@H]1C=C[C@@H](C2CC2)C1.[H][H] | 16 ± 1 | 2 ± 1 |  |
| BC/C=C\C(C)C1CC1 | 61 ± 1 | -19 ± 1 |  |


C1=C[C@H]([C@H]2CO2)CC1.NO

| product | barrier (kcal/mol) | reaction energy (kcal/mol) | kind |
|---|---|---|---|
| ON[C@H]1CCC[C@H]1[C@H]1CO1 | 51 ± 1 | -19 ± 1 | addition |
| NO[C@@H]1CCC[C@H]1[C@H]1CO1 | 52 ± 1 | -17 ± 1 | addition |


CC(=O)OC1C=CCC1.S

| product | barrier (kcal/mol) | reaction energy (kcal/mol) | kind |
|---|---|---|---|
| C[C@](O)(S)O[C@H]1C=CCC1 | 36 ± 1 | 8 ± 1 | addition |
| CC(=O)O[C@H]1CC[C@H](S)C1 | 45 ± 1 | -20 ± 1 | addition |
| CC(=O)O[C@H]1CC[C@@H](S)C1 | 50 ± 1 | -19 ± 1 | addition |
| CC(=O)O[C@H]1CCC[C@@H]1S | 51 ± 1 | -20 ± 1 | addition |
| CC(=O)O[C@H]1CCC[C@H]1S | 52 ± 1 | -19 ± 1 | addition |